Lowest calculated barriers found (electronic energies, gas phase; products apart; closed-shell steps only; machine-learned potential)

reactant: C#CC(=C=C1NO1)OC
product: C#CC(=C=C=NO)OC
reaction energy: -17.5 ± 0.6 kcal/mol
barrier: 50.2 ± 0.7 kcal/mol

reactant: COCC(C)(CN)N=S
product: C=N.COC/C(C)=N/S
reaction energy: +3.6 ± 2.1 kcal/mol
barrier: 25.1 ± 2.1 kcal/mol

reactant: COCC(C)(CN)N=S
product: CC1(CN)COC[NH+]1[S-]
reaction energy: -21.0 ± 2.1 kcal/mol
barrier: 27.9 ± 2.1 kcal/mol

reactant: COCC(C)(CN)N=S
product: C/[O+]=C/C(C)(CN)N[S-]
reaction energy: +13.0 ± 2.1 kcal/mol
barrier: 42.4 ± 2.1 kcal/mol

reactant: PC1CCCOC1
product: C1=COCCC1.P
reaction energy: +20.5 ± 0.5 kcal/mol
barrier: 73.9 ± 2.1 kcal/mol

reactant: PC1CCCOC1
product: C=CCCCOP
reaction energy: +7.0 ± 0.5 kcal/mol
barrier: 74.5 ± 0.5 kcal/mol

reactant: PC1CCCOC1
product: C=C(P)CCCO
reaction energy: +12.9 ± 0.5 kcal/mol
barrier: 77.9 ± 0.5 kcal/mol

reactant: PC1CCCOC1
product: CC(P)CCC=O
reaction energy: +0.8 ± 0.5 kcal/mol
barrier: 88.5 ± 2.1 kcal/mol

reactant: PC1CCCOC1
product: COCCCC=P
reaction energy: +21.4 ± 0.5 kcal/mol
barrier: 88.5 ± 0.5 kcal/mol

reactant: PC1CCCOC1
product: PCC1CCOC1
reaction energy: +4.5 ± 0.5 kcal/mol
barrier: 107.4 ± 0.6 kcal/mol

reactant: PC1CCCOC1
product: CCCOCC=P
reaction energy: +20.6 ± 0.5 kcal/mol
barrier: 112.8 ± 0.6 kcal/mol